Calculated reactions, lowest barriers found (gas phase, electronic energies; products apart; closed-shell steps only; machine-learned potential, ±0.7 kcal/mol)

COC#CSC(=S)C(C)F
1. COC#CS/C(S)=C(/C)F; activation energy 62.0 kcal/mol; reaction energy +8.0 kcal/mol  ([1,3] hydrogen shift)
2. C=CC(=S)SC#COC.F; activation energy 64.6 kcal/mol; reaction energy +14.4 kcal/mol  (loss of hydrogen fluoride)
3. CC(F)=C=S.COC#CS; activation energy 80.3 kcal/mol; reaction energy +41.5 kcal/mol